Addition, calculated barrier and reaction energy (gas phase, electronic energies; relative to separate molecules; closed-shell steps only; ±0.8 kcal/mol)

barrier, reaction energy in kcal/mol
CO/C(F)=N/O.O=C1NOC1S>>CO[C@@](F)(N=O)O[C@@H]1NO[C@@H]1S  57.4  15.4
CC(S)CC=S.S=CC1CNO1>>CC(S)CCSS/C=C1\CNO1  12.7  -35.0
COC(=O)CBr.O=C1[C@H]2O[C@@H]12>>CO/C(=C/Br)O[C@@]1(O)[C@@H]2O[C@@H]21  42.7  15.8
CC1=NSCN1.CCCN=C=O>>CCC/N=C(/O)N1SCN=C1C  45.7  3.7
C1NC2=C1N=NN2.N=C=C(Br)N=O>>N=C(/C(Br)=N\O)N1N=C2CNC2=N1  11.1  -48.1
C=CC(Cl)N=C.N=c1cc[nH]s1>>C=N[C@@H](Cl)[C@@H](C)[C@@H]1C=NSC1=N  34.5  -29.3
C=C(F)NO.O=C1CC=C1F>>C=C(F)N(O)C1(O)CC=C1F  39.3  -10.2
CC1CC=NP1.OCC1C=CN1>>C[C@@H]1CC=NP1[C@H]1C[C@H](CO)N1  36.8  -33.4
CC(=C=O)N=O.SCCC1=[S+][BH2-]1>>CC(=C=O)N(O)[S+]1[BH2-]/C1=C\CS  25.3  1.1
Cl[C@@H]1[C@@H]2CP[C@H]12.O=C(F)F>>OC(F)(F)P1C[C@H]2[C@@H](Cl)[C@H]21  36.6  -9.6
FC1(Cl)CN=N1.OC1=CSCC1>>OC1=CCS[C@@H]1N1C[C@@](F)(Cl)N1  29.0  -24.2
C1=NOC1.OCO/C=N/O>>OCOC(NO)N1C=CO1  43.3  2.7
OP1CCC1=S.S=CCC1=CC1>>OP1CC[C@@H]1S[C@@H]1C=C1CC=S  15.8  -22.1
FC1C=N1.N#C/N=C/CN>>NC/C=N/C=N/C1N=C1F  44.9  -7.4
C/C=C(/O)SS.C=CC1=CN1>>CC(C/C=C1\CN1)C(=O)SS  19.2  -66.8